Calculated reaction energies (gas phase, no zero-point energy; reactants and products apart; machine-learned potential, ±0.6 kcal/mol)

Start: C=CC(=S)ON.C[C@H]1[C@@H]2C[C@]12P
→ C[C@H]1[C@@H]2C[C@]12P[C@@H](C)C(=S)ON: ΔE -28.2 kcal/mol

* * *

Start: CCCNC(Cl)=C=O
→ CC/C=[NH+]/C(Cl)=C/[O-]: ΔE +5.0 kcal/mol
→ CCCN=C=C=O.Cl: ΔE +28.7 kcal/mol
→ O=CC1(Cl)CCCN1: ΔE -28.0 kcal/mol
→ C=CC.N=C(Cl)C=O: ΔE +4.5 kcal/mol
→ CCC=N.OC#CCl: ΔE +45.6 kcal/mol